Computed activation energies (electronic energies, gas phase; relative to separate molecules; closed-shell steps only; machine-learned potential)

N#CO[C@]12CN[C@H]1C2
→ C=C1CNC1OC#N: barrier 29.0 ± 0.6 kcal/mol
→ C=C(CC=N)OC#N: barrier 59.8 ± 2.3 kcal/mol
→ CC1(OC#N)C=NC1: barrier 70.1 ± 0.6 kcal/mol
→ N#COC1CC=NC1: barrier 87.5 ± 0.6 kcal/mol


S=CC12OCN1CS2
→ C=O.S=CC1=NCS1: barrier 25.2 ± 0.6 kcal/mol
→ C=[N+]1COC1([S-])C=S: barrier 29.8 ± 0.6 kcal/mol
→ C=NCSC(=O)C=S: barrier 33.4 ± 0.6 kcal/mol


NN.O/C=C\c1cccs1
→ NNC(O)Cc1cccs1: barrier 43.2 ± 0.7 kcal/mol
→ NNC(CO)c1cccs1: barrier 48.8 ± 2.1 kcal/mol